Loss of methylamine: 5 computed examples (gas phase, no zero-point energy; products apart; closed-shell steps only)

(reaction energy, barrier; kJ/mol)
CN[C@H](O)C[C@@H](C)OC>>CN.COC(C)CC=O  +68 ± 3  174 ± 3
CN[C@H](O)[C@@](O)(CBr)N=S>>CN.O=CC(O)(CBr)N=S  +76 ± 9  190 ± 9
C[C@H](OCN)[C@H](Br)C[SiH3]>>CC(=O)C(Br)C[SiH3].CN  +29 ± 3  283 ± 3
CCCCCNC>>C=CCCC.CN  +75 ± 2  301 ± 2
CSN[C@H](C)[C@@](C)(O)CN>>CN.CSNC(C)C(C)=O  +66 ± 3  406 ± 3